Calculated barriers (gas phase, electronic energies; closed-shell steps only)

reaction, barrier (kcal/mol)
C[C@@H]1O[C@H](N)C1=O>>CC(O)C(=O)C=N  38 ± 1
C[C@@H]1O[C@H](N)C1=O>>CC=O.NC=C=O  42 ± 1
C[C@@H]1O[C@H](N)C1=O>>CC(=O)C(=O)CN  49 ± 2
C[C@@H]1O[C@H](N)C1=O>>CC=O.[C-]#[O+].[CH]N  60 ± 1
C[C@@H]1O[C@H](N)C1=O>>C=CC(=O)C(N)O  68 ± 1
C[C@@H]1O[C@H](N)C1=O>>CC1[C]O1.NC=O  71 ± 1
CC1(CS)CCC1>>C=C.C=C(C)CS  68 ± 2
CC1(CS)CCC1>>C=S.CC1CCC1  80 ± 1
CC1C=CN1N=C=O>>C/C=C/C=N/N=C=O  18 ± 1
CC1C=CN1N=C=O>>CC1=CC=N1.N=C=O  51 ± 2
CC1C=CN1N=C=O>>CC1=CC=N1.N#CO  63 ± 1
CS[C@@H]1C[C@H]2CCC[C@@H]1C2>>C1=C[C@H]2CCC[C@@H]1C2.CS  72 ± 1
CS[C@@H]1C[C@H]2CCC[C@@H]1C2>>CSCCC1CC=CCC1  111 ± 1
CN/C(CO)=C(/C)[SiH](C)C>>C=C(NC)C(=C)[SiH](C)C.O  74 ± 1
CN/C(CO)=C(/C)[SiH](C)C>>C=O.CN/C=C(/C)[SiH](C)C  98 ± 1
CCCC(=S)C1=NCCC1>>C=C.C=C(S)C1=NCCC1  51 ± 1
CCCC(=S)C1=NCCC1>>CCC/C([S-])=C1/CCC=[NH+]1  65 ± 1
CCCC(=S)C1=NCCC1>>CCC/C(S)=C1/CCC=N1  68 ± 1
CCCC(=S)C1=NCCC1>>C#[N+]/C(CC)=C(/[S-])CCC  73 ± 1
CCCC(=S)C1=NCCC1>>C=CC(N=C)C(=S)CCC  85 ± 1
CCCC(=S)C1=NCCC1>>C=N/C(=C\C)C(=S)CCC  86 ± 1
CCCC(=S)C1=NCCC1>>C=C(/N=C\C)C(=S)CCC  94 ± 1
C/C=C(\[SiH2]OC)SC>>CO[SiH2]C(=S)C(C)C  75 ± 2
C/C=C(\[SiH2]OC)SC>>[CH2-]/[S+]=C(\CC)[SiH2]OC  80 ± 2
CN[C@@H](C)[C@@H]1C[C@H]1C>>C=C(C)CC(C)NC  78 ± 2